Isomers, calculated energies in eV (electronic energies, gas phase; best shapes found; machine-learned potential, ±0.03 eV)

isomer,energy
C[C@H]1CCCC[C@]1(C)Br,0.00
C=CCC(C)(Br)C(C)C,0.97
C=CCC(C)(C)C(C)Br,0.98

---

isomer,energy
CCC(O)/C(C)=C/C(F)=S,0.00
CC/C(O)=C(C)\C=C(/F)S,0.24
CC[C@H](O)[C@@](C)(F)C=C=S,0.26
CC[C@H]1O[C@]1(C)CC(F)=S,0.47